Isomers by computed energy, kcal/mol (gas phase, no zero-point energy; best shapes found; from a machine-learned potential, ±0.6 kcal/mol)

| isomer | energy |
|---|---|
| O=C1CN=C1C=C=S | 0.0 |
| C=C(O)N=C=C=C=S | 4.5 |
| O=C1CNC1=C=C=S | 8.2 |
| OC1C=NC1=C=C=S | 28.7 |
| OC12CN1C2=C=C=S | 44.8 |